Easiest reactions found, calculated (gas phase, no zero-point energy; relative to separate molecules; products apart, ions in contact; closed-shell steps only; machine-learned potential)

**CN[C@]1([C@@H](C)O)OC[C@@H]1NN**
1. CN[C@@](/C=N/N)(OC)[C@@H](C)O; activation energy 94.0 ± 0.8 kcal/mol; ΔE = -5.3 ± 0.8 kcal/mol
2. CC=O.CN[C@@H]1OC[C@@H]1NN; activation energy 101.2 ± 0.8 kcal/mol; ΔE = +16.4 ± 0.8 kcal/mol

**C=C(F)[C@H]1[C@@H]2BN21**
1. B=N/C=C/C(=C)F; activation energy 19.7 ± 0.5 kcal/mol; ΔE = -37.6 ± 0.5 kcal/mol
2. C#C[C@H]1[C@@H]2BN21.F; activation energy 77.6 ± 0.5 kcal/mol; ΔE = +28.9 ± 0.5 kcal/mol

**C/C=C\CCC(C)=N**
1. CCC1CCC(C)=N1; activation energy 51.5 ± 0.6 kcal/mol; ΔE = -18.0 ± 0.6 kcal/mol

**C[C@@H](N)[C@H](C)OC(F)=S**
1. C/C=C(/C)N.O=C(F)S; activation energy 37.7 ± 0.6 kcal/mol; ΔE = +5.0 ± 0.6 kcal/mol
2. C=CC(C)N.O=C(F)S; activation energy 39.3 ± 0.6 kcal/mol; ΔE = +12.4 ± 0.6 kcal/mol
3. C[C@@H](N)[C@H](C)F.O=C=S; activation energy 57.8 ± 0.7 kcal/mol; ΔE = -14.7 ± 0.6 kcal/mol
4. C=CC(C)N.OC(F)=S; activation energy 59.1 ± 0.7 kcal/mol; ΔE = +20.8 ± 0.6 kcal/mol

**CS[C@H](C)[C@@H]1C[C@H]1N**
1. CS/C(C)=C\CCN; activation energy 63.4 ± 0.6 kcal/mol; ΔE = -6.9 ± 0.6 kcal/mol
2. CS[C@H](C)[C@H](C)C=N; activation energy 64.4 ± 0.6 kcal/mol; ΔE = -10.7 ± 0.6 kcal/mol

**O=[N+]([O-])C(Br)C[O-]**
1. O=[N+]([O-])C1CO1.[Br-]; activation energy 1.7 ± 0.5 kcal/mol; ΔE = -21.3 ± 0.6 kcal/mol
2. C=O.[O-][N+]([O-])=CBr; activation energy 6.4 ± 0.5 kcal/mol; ΔE = +2.9 ± 0.5 kcal/mol
3. [O-][N+]([O-])=C(Br)CO; activation energy 27.2 ± 0.5 kcal/mol; ΔE = -14.8 ± 0.5 kcal/mol
4. O=NO.[O-]/C=C/Br; activation energy 43.1 ± 0.5 kcal/mol; ΔE = -15.2 ± 0.5 kcal/mol

**CC1(Br)C=CCC1**
1. Br.CC1=CC=CC1; activation energy 30.6 ± 0.5 kcal/mol; ΔE = +18.0 ± 0.5 kcal/mol
2. Br.C=C1C=CCC1; activation energy 35.1 ± 0.5 kcal/mol; ΔE = +20.5 ± 0.5 kcal/mol
3. CC1=CC(Br)CC1; activation energy 35.7 ± 0.5 kcal/mol; ΔE = -1.3 ± 0.5 kcal/mol
4. Br.CC1=CCC=C1; activation energy 36.4 ± 0.5 kcal/mol; ΔE = +17.8 ± 0.5 kcal/mol
5. C[C@H]1C=CC[C@H]1Br; activation energy 56.9 ± 0.5 kcal/mol; ΔE = +3.8 ± 0.5 kcal/mol
6. BrC1=CC=CC1.C; activation energy 81.1 ± 0.5 kcal/mol; ΔE = +21.2 ± 0.5 kcal/mol

**CSC(C)(Cl)Cl.N=C1NC=C1F**
1. CSC(Cl)(Cl)CC1NC(N)=C1F; activation energy 72.1 ± 2.2 kcal/mol; ΔE = -22.2 ± 0.8 kcal/mol
2. CC(Cl)(Cl)SC[C@H]1NC(=N)[C@@H]1F; activation energy 79.1 ± 0.8 kcal/mol; ΔE = -38.3 ± 0.8 kcal/mol